Computed reactions, easiest found (gas phase, no zero-point energy; reactants and products apart; machine-learned potential)

{"reactant": "O=C1CCCN2C(S)N12", "reactions_kcal_mol": [{"product": "O=C1CCCNN1C=S", "reaction_energy": -30.2, "barrier": 34.5, "error": 0.6}, {"product": "O=C1CCCN(C=S)N1", "reaction_energy": -34.2, "barrier": 38.7, "error": 0.6}, {"product": "[O-]C1=N/[N+](=C\\S)CCC1", "reaction_energy": -13.4, "barrier": 39.4, "error": 0.6, "type": "ring opening"}, {"product": "O=C1CCCN(S)C=N1", "reaction_energy": -30.8, "barrier": 48.4, "error": 0.6}, {"product": "O=C1CCCN=[N+]1C[S-]", "reaction_energy": 10.8, "barrier": 60.2, "error": 2.1}, {"product": "OC1=CCCN2C(S)N12", "reaction_energy": 14.7, "barrier": 71.3, "error": 0.7, "type": "[1,3] hydrogen shift"}]}


{"reactant": "C1CC12OSS2.CC(C)=C=S", "reactions_kcal_mol": [{"product": "CC1(C)SSC2(CC2)OC1=S", "reaction_energy": -68.0, "barrier": 23.7, "error": 2.1}]}


{"reactant": "C/C=N/C[C@H](C)[C@H](N)O", "reactions_kcal_mol": [{"product": "C/C=N/CC(C)C=O.N", "reaction_energy": 11.1, "barrier": 43.4, "error": 0.6, "type": "loss of ammonia"}, {"product": "C/C=N/CC(C)C=N.O", "reaction_energy": 13.8, "barrier": 56.5, "error": 0.6, "type": "loss of water"}, {"product": "C/C=N/CCC.N=CO", "reaction_energy": 12.4, "barrier": 98.4, "error": 0.6}]}